Easiest calculated reactions found for C#CCCC(=O)F, by partner (electronic energies, gas phase; reactants and products apart; closed-shell steps only; ±0.03 eV)

| partner | products | barrier (eV) | reaction energy (eV) |
|---|---|---|---|
| hydrogen fluoride | C#CCCC(O)(F)F | 1.69 | -0.25 |
| 1-methoxybutadiene | COC1C=CCC=C1CCC(=O)F | 1.05 | -2.42 |
| hydroxylamine | C=C(CCC(=O)F)ON | 2.11 | -1.46 |
| vinyl alcohol | C#CCCC(O)(F)CC=O | 0.98 | -0.70 |
| silane | C#CCCC=O.F[SiH3] | 1.77 | -1.29 |
| boron trifluoride | C#CCCC(F)(F)OB(F)F | 1.05 | 0.16 |